Lowest calculated barriers found (electronic energies, gas phase; products in contact; closed-shell steps only; machine-learned potential, ±0.4 kcal/mol)

Reactant: C#CC(C)[NH3+]
Product: C#CC=C.[NH4+]
Reaction energy: 10.4 kcal/mol
Barrier: 46.2 kcal/mol

Reactant: C#CC(C)[NH3+]
Product: C=C1[NH2+]C1C
Reaction energy: 4.2 kcal/mol
Barrier: 49.8 kcal/mol

Reactant: C#CC(C)[NH3+]
Product: CC=C=C[NH3+]
Reaction energy: -0.3 kcal/mol
Barrier: 56.5 kcal/mol

Reactant: C#CC(C)[NH3+]
Product: C.C#CC=[NH2+]
Reaction energy: 19.4 kcal/mol
Barrier: 80.1 kcal/mol

Reactant: C#CC(C)[NH3+]
Product: CC1([NH3+])C=C1
Reaction energy: 9.4 kcal/mol
Barrier: 81.5 kcal/mol

Reactant: C#CC(C)[NH3+]
Product: C#CC(C)=[NH2+].[H][H]
Reaction energy: 23.8 kcal/mol
Barrier: 83.1 kcal/mol

* * *

Reactant: CC([NH3+])C(=O)O
Product: C=CC(O)=[OH+].N
Reaction energy: 30.8 kcal/mol
Barrier: 69.8 kcal/mol

Reactant: CC([NH3+])C(=O)O
Product: CC(O)C([NH3+])=O
Reaction energy: 22.1 kcal/mol
Barrier: 73.5 kcal/mol

Reactant: CC([NH3+])C(=O)O
Product: CC([NH3+])=C(O)O
Reaction energy: 21.2 kcal/mol
Barrier: 73.5 kcal/mol

Reactant: CC([NH3+])C(=O)O
Product: CC[NH3+].O=C=O
Reaction energy: -13.4 kcal/mol
Barrier: 82.2 kcal/mol

* * *

Reactant: CC(=O)NC(C)[NH3+]
Product: C/C(O)=[NH+]/C(C)N
Reaction energy: 1.7 kcal/mol
Barrier: 3.2 kcal/mol

Reactant: CC(=O)NC(C)[NH3+]
Product: CC(=O)[NH2+]C(C)N
Reaction energy: 20.1 kcal/mol
Barrier: 38.6 kcal/mol

Reactant: CC(=O)NC(C)[NH3+]
Product: CC1=[NH+]C(C)O1.N
Reaction energy: 34.2 kcal/mol
Barrier: 60.0 kcal/mol